Computed reactions and their energies (electronic energies, gas phase; products apart; ±0.5 kcal/mol)

product, reaction energy (kcal/mol)

C=C([SiH3])C(S)CCC
CCC[C@H]1S[C@]1(C)[SiH3]	-6.1
CCC/C(S)=C(/C)[SiH3]	-3.2

* * *

CC(C=N)SC=O
C[C@H]1C=N[C@@H](O)S1	-4.4
C/C=C/N.O=C=S	-9.1
C=CC=N.OC=S	24.6
CC1=CNC(O)S1	-3.3
CC(S)/C=N\C=O	4.4
CC=C=N.OC=S	31.8
CC1CNC(=O)S1	-28.2
C#N.CCSC=O	8.3

* * *

CN1CCC2=CCC2(C)S1
C=CC1=C(C)SN(C)CC1	-10.9
C[NH+]1CC=C2[CH-]CC2(C)S1	62.5